Calculated relative energies of isomers, kcal/mol (gas phase, no zero-point energy; best shapes found)

NC(CO)(CS)SBr  0.0
NSCC(O)(Br)CS  5.1 ± 0.6
NSC(O)(CS)CBr  6.6 ± 0.6
NSC(Br)(CO)CS  8.3 ± 0.6

CC1=NCCC(N)C1  0.0
CC1CC(=N)CCN1  0.8 ± 0.6
CC1(C)NCCC1=N  3.5 ± 0.6
C[C@@]12C[C@]1(N)CCN2  19.1 ± 0.6
CCNC1(C)CC1=N  43.5 ± 0.6
C=C1CC1(N)CCN  43.9 ± 0.6
C[C@@]12[CH-][C@]1(N)CC[NH2+]2  85.2 ± 0.6

CC1=C(N)CN(C=O)C1  0.0
C=C1NC=NCC1(C)O  10.6 ± 0.6
C=C(N)C1(C)CN=CO1  12.5 ± 0.6
C=C(N)C(=C)CNC=O  13.7 ± 0.6
C[C@@]12C=N[C@@H](C[C@@H]1N)O2  15.0 ± 0.6
C=C1N[C@@H]2NC[C@@]1(C)O2  18.6 ± 0.6
C=C(N)C(C)/C=N\C=O  19.2 ± 0.6
C=NC1CC(N)=C(C)O1  25.0 ± 0.6

C=C1CC(CC)=NC1=S  0.0
CCC1=NC(=C=S)CC1  11.4 ± 0.7
C=C(CC)N1C(=C)C1=S  49.8 ± 0.7
C=C1C2=[N+]1[C-](CC)CS2  86.5 ± 0.7

CN1C[C@@H](P)CC(=S)[C@@H]1F  0.0
C=C(P)CN(C)C(F)C=S  26.4 ± 0.7
C=C(P)C[NH+](C)C(F)[C-]=S  84.0 ± 2.1

CCC(Br)(C=O)C(C)(C)C  0.0
CCC(Br)C(C)(C)CC=O  0.3 ± 0.7
C=C(C)C[C@@H](O)[C@H](Br)CC  5.4 ± 0.7
CC[C@@]1(Br)[C@H](O)CC1(C)C  6.7 ± 0.7